Loss of ethane, calculated (electronic energies, gas phase; products apart; closed-shell steps only; machine-learned potential)

(barrier, reaction energy; kJ/mol)
CC[C@@]1(N)CCCC[C@H]1F → CC.N=C1CCCCC1F: 457 ± 3, 75 ± 3
CC[C@@H](O)[C@H](N)CN → CC.NCC(N)C=O: 372 ± 2, 61 ± 2
CC[Si]1(C)CCCNC1=O → CC.C[Si]1=CCCNC1=O: 408 ± 3, 212 ± 3
C/C=C/C(C)(CC)NC → C/C=C/C(C)=N/C.CC: 415 ± 3, 47 ± 3
C=NCC(C)OCC → C=NCC(C)=O.CC: 378 ± 9, 2 ± 2
C=C(C)C(C)NC(C)(C)CC → C=C(C)C(C)N=C(C)C.CC: 414 ± 3, 51 ± 3